Calculated start, saddle point and product (gas phase, no zero-point energy; from a machine-learned potential, ±0.8 kcal/mol)

C/C=C/C(C)=O.O=P([O-])(O)O → C/C([O-])=C/C(C)OP(=O)(O)O (addition)

Start (Å)
C 0.240 1.806 0.526
C 1.020 0.829 0.051
C 1.670 -0.148 0.950
O 1.673 -0.038 2.165
C 2.354 -1.293 0.253
C -0.535 2.756 -0.318
H 0.107 1.851 1.603
H 1.108 0.658 -1.016
H 2.721 -2.016 0.978
H 1.649 -1.761 -0.438
H 3.187 -0.901 -0.338
H -0.566 3.749 0.137
H -0.112 2.836 -1.319
H -1.554 2.369 -0.409
O -2.383 0.151 -0.291
P -1.714 -1.118 -0.667
O -0.792 -1.276 -1.820
O -0.888 -1.660 0.638
O -2.877 -2.257 -0.807
H -1.249 -1.219 1.409
H -2.538 -2.913 -1.423

Saddle point (Å), 17 kcal/mol above the start
C -0.510 1.156 0.290
C 0.697 0.454 0.475
C 0.812 -0.562 1.470
O -0.094 -0.936 2.224
C 2.167 -1.250 1.591
C -0.447 2.582 -0.176
H -1.255 0.938 1.044
H 1.592 0.787 -0.041
H 2.400 -1.401 2.643
H 2.094 -2.231 1.120
H 2.968 -0.692 1.106
H -0.053 3.200 0.632
H 0.222 2.667 -1.033
H -1.429 2.947 -0.465
O -1.556 0.595 -1.064
P -1.436 -0.732 -1.805
O -2.084 -0.880 -3.113
O 0.118 -1.073 -1.913
O -2.006 -1.824 -0.762
H 0.548 -0.723 -1.105
H -2.228 -2.618 -1.251

Product (Å), 12 kcal/mol from the start
C -0.612 0.879 0.071
C 0.747 0.300 0.170
C 1.073 -0.546 1.246
O 0.274 -1.041 2.071
C 2.543 -0.925 1.394
C -0.665 2.383 0.240
H -1.255 0.381 0.797
H 1.551 0.820 -0.340
H 2.881 -0.647 2.392
H 2.638 -2.008 1.305
H 3.180 -0.447 0.649
H -0.319 2.641 1.240
H -0.009 2.859 -0.489
H -1.678 2.763 0.098
O -1.256 0.677 -1.272
P -1.480 -0.750 -1.865
O -2.036 -0.784 -3.216
O -0.121 -1.509 -1.717
O -2.475 -1.395 -0.784
H 0.411 -1.050 -0.984
H -2.869 -2.194 -1.141

Bond lengths, start to saddle to product (Å; atoms in order): C1–O15 3.21, 1.80, 1.50


C=C(PO)/C(C)=C(\C)C(=N)O → C=C(PO)/C(C)=C(\C)C(N)=O ([1,3] hydrogen shift)

Start (Å)
C 1.339 0.077 -2.319
C 0.534 0.568 -1.370
P -0.589 1.961 -1.694
O -0.069 3.037 -0.550
C 0.455 -0.017 -0.002
C 1.606 0.367 0.886
C -0.581 -0.793 0.365
C -1.672 -1.246 -0.565
C -0.712 -1.293 1.757
N -0.632 -0.646 2.847
O -1.000 -2.614 1.801
H 1.426 0.552 -3.287
H 1.920 -0.822 -2.151
H 0.134 2.456 -2.803
H -0.827 3.395 -0.086
H 2.541 0.213 0.347
H 1.630 -0.205 1.808
H 1.556 1.432 1.127
H -1.558 -0.815 -1.554
H -1.654 -2.332 -0.651
H -2.651 -0.972 -0.174
H -0.439 0.331 2.661
H -1.113 -2.824 2.736

Saddle point (Å), 34 kcal/mol above the start
C 1.321 0.104 -2.337
C 0.511 0.586 -1.389
P -0.620 1.974 -1.705
O -0.103 3.046 -0.555
C 0.429 -0.016 -0.028
C 1.551 0.404 0.878
C -0.580 -0.844 0.305
C -1.635 -1.322 -0.652
C -0.707 -1.422 1.654
N -0.544 -0.893 2.840
O -1.089 -2.641 1.841
H 1.410 0.586 -3.302
H 1.904 -0.794 -2.174
H 0.105 2.474 -2.812
H -0.863 3.416 -0.102
H 2.500 0.259 0.359
H 1.573 -0.157 1.808
H 1.476 1.471 1.096
H -1.494 -0.904 -1.644
H -1.601 -2.410 -0.713
H -2.630 -1.054 -0.296
H -0.327 0.077 3.010
H -0.940 -2.128 3.048

Product (Å), -11 kcal/mol from the start
C 1.333 0.155 -2.350
C 0.531 0.578 -1.367
P -0.582 1.997 -1.585
O -0.061 2.972 -0.352
C 0.445 -0.114 -0.048
C 1.612 0.179 0.857
C -0.593 -0.911 0.257
C -1.686 -1.291 -0.698
C -0.714 -1.603 1.584
N -0.745 -0.791 2.675
O -0.832 -2.811 1.670
H 1.424 0.703 -3.279
H 1.904 -0.759 -2.252
H 0.151 2.573 -2.650
H -0.822 3.347 0.094
H 2.537 -0.052 0.330
H 1.583 -0.397 1.776
H 1.643 1.244 1.096
H -1.520 -0.879 -1.688
H -1.733 -2.378 -0.765
H -2.656 -0.947 -0.335
H -0.699 0.204 2.582
H -0.875 -1.207 3.578

Bond lengths, start to saddle to product (Å; atoms in order): O11–H23 0.97, 1.32, 2.49; N10–H23 2.23, 1.31, 1.00